Isomers by computed energy, kcal/mol (gas phase, electronic energies; best shapes found; ±0.6 kcal/mol)

C=C(C=S)CC(C)C  0.0
C=C1CC(C)(C)C1S  6.7
CC1(C)CC1(C)C=S  7.2

---

C[C@]1(ON)C(=O)CC[C@H]1SN  0.0
C=C(ON)C(=O)CCCSN  16.4
C=C(ON)/C(O)=C/CCSN  23.5

---

C[Si]1(S)CCC=N1  0.0
C[Si]1([S-])CCC=[NH+]1  3.3
C[Si]12CCCN1S2  29.7
[CH2-][Si]12CCC[NH+]1S2  63.8
C[Si]1=S=NCCC1  69.0

---

CC(CN=O)C(=O)CN  0.0
C[C@H](/C=N/O)[C@]1(O)CN1  5.2
C[C@H](CN=O)[C@]1(O)CN1  19.7
CC1C[NH+]([O-])N2CC12O  42.9
[CH2-]/[NH+]=C(\O)C(C)CN=O  44.9
[CH2-]/[NH+]=C(/O)C(C)CN=O  46.5